Calculated reactions and barriers (gas phase, no zero-point energy; products apart; closed-shell steps only; from a machine-learned potential)

S=[CH:1][O:2]/C=[N:3]/Br → S=[CH:1][N:3](Br)C=[O:2] ([1,3] shift of a group): broken C1–O2; formed C1–N3; energy change -70 ± 2 kJ/mol; barrier 126 ± 2 kJ/mol

---

C1=CC(=[S:2])C(N[OH:1])SS1 → C1=CC(=[SH+:2])C(N[O-:1])SS1 ([1,5] hydrogen shift): broken O1–H3; formed S2–H3; energy change 106 ± 9 kJ/mol; barrier 108 ± 3 kJ/mol

S=C1C=CSS[CH:3]1[NH:2][OH:1] → S=c1ccss[c:3]1=[NH:2].[OH2:1] (loss of water): broken O1–N2, C3–H4; formed O1–H4; energy change -109 ± 3 kJ/mol; barrier 223 ± 3 kJ/mol

S=C1C(N[OH:1])SS[CH:2]=[CH:3]1 → S=C1[C@@H]2N[O:1][C@@H:2](SS2)[CH2:3]1 (rearrangement): broken O1–H4; formed O1–C2, C3–H4; energy change 9 ± 3 kJ/mol; barrier 257 ± 3 kJ/mol

ONC1SSC=[CH:1]C1=[S:2] → ONC1SSC=[C:1]=C1[SH:2] ([1,3] hydrogen shift): broken C1–H3; formed S2–H3; energy change 143 ± 3 kJ/mol; barrier 268 ± 3 kJ/mol

---

CC[C@H]1CCC(=[O:1])[C@@H:2]1O → CCC1CCC([OH:1])=[C:2]1O ([1,3] hydrogen shift): broken C2–H3; formed O1–H3; energy change 43 ± 2 kJ/mol; barrier 295 ± 2 kJ/mol

C[CH2:1][C@H:2]1CCC(=[O:3])[C@@H:4]1O → C/[CH:1]=[CH:2]/CC/C([OH:3])=[CH:4]\O (rearrangement): broken C1–H5, C2–C4; formed O3–H5; energy change 137 ± 2 kJ/mol; barrier 302 ± 2 kJ/mol

CC[C@H:1]1CCC(=O)[C@@H:2]1[OH:3] → CC[C:1]1=[CH:2]C(=O)CC1.[OH2:3] (loss of water): broken C1–H4, C2–O3; formed O3–H4; energy change 22 ± 2 kJ/mol; barrier 307 ± 2 kJ/mol

---

C=C/[C:1](N)=C/[O:2][CH:3](C)C=[CH2:4] → C=C[C:1](N)(C=[O:2])[CH2:4]/C=[CH:3]/C ([3,3] sigmatropic shift): broken O2–C3; formed C1–C4; energy change -38 ± 3 kJ/mol; barrier 107 ± 3 kJ/mol

C=C/C(N)=[CH:1]/[O:2][CH:3](C)C=[CH2:4] → C/[CH:3]=C/[CH3:4].C=CC(N)=[C:1]=[O:2] (fragmentation): broken C1–H5, O2–C3; formed C4–H5; energy change 66 ± 3 kJ/mol; barrier 212 ± 3 kJ/mol

C=CC(C)O/[CH:4]=C(/[CH:2]=[CH2:1])[NH2:3] → C=C[C@H](C)O[C@H:4]1C(=[NH:3])[CH2:2][CH2:1]1 (rearrangement): broken N3–H5; formed C1–C4, C2–H5; energy change 34 ± 3 kJ/mol; barrier 385 ± 9 kJ/mol

---

O=C1CC(=[CH2:1])[O:4][CH2:3][CH2:2]1 → O=C(CC([CH3:1])=[O:4])[CH:2]=[CH2:3] (rearrangement): broken C2–H5, C3–O4; formed C1–H5; energy change -15 ± 1 kJ/mol; barrier 257 ± 1 kJ/mol

C=C1OCCC(=[O:2])[CH2:1]1 → C=C1OCCC([OH:2])=[CH:1]1 ([1,3] hydrogen shift): broken C1–H3; formed O2–H3; energy change 15 ± 1 kJ/mol; barrier 279 ± 1 kJ/mol

C=C1CC(=O)[CH2:1][CH2:2][O:3]1 → C=C(CC(=O)[CH:1]=[CH2:2])[OH:3] (rearrangement): broken C1–H4, C2–O3; formed O3–H4; energy change 29 ± 1 kJ/mol; barrier 293 ± 1 kJ/mol

C=C1CC(=[O:1])[CH2:2]CO1 → C=C1CC([OH:1])=[CH:2]CO1 ([1,3] hydrogen shift): broken C2–H3; formed O1–H3; energy change 43 ± 1 kJ/mol; barrier 294 ± 1 kJ/mol

C=[C:1]1[CH2:2]C(=O)CC[O:3]1 → C=[C:1]=[CH:2]C(=O)CC[OH:3] (rearrangement): broken C1–O3, C2–H4; formed O3–H4; energy change 96 ± 2 kJ/mol; barrier 295 ± 1 kJ/mol

C1C[C:3](=[O:4])C[C:2](=[CH2:1])O1 → C1C[C@:3]23C[C@@:2]2(O1)[CH2:1][O:4]3 (rearrangement): formed C1–O4, C2–C3; energy change 235 ± 1 kJ/mol; barrier 380 ± 1 kJ/mol

---

CC1N[S:1][N:2](N)C=C1Br → CC(N[S-:1])/C(Br)=C\[N:2]=[NH2+] (ring opening): broken S1–N2; energy change 87 ± 9 kJ/mol; barrier 108 ± 9 kJ/mol

C[CH:1]1C(Br)=CN(N)[S:3][NH:2]1 → C[C:1](/C(Br)=C\N(N)[SH:3])=[NH:2] (rearrangement): broken C1–H4, N2–S3; formed S3–H4; energy change 40 ± 3 kJ/mol; barrier 249 ± 9 kJ/mol

CC1NSN([NH2:1])[CH:2]=C1Br → CC1NSN([NH3+:1])[C-:2]=C1Br ([1,3] hydrogen shift): broken C2–H3; formed N1–H3; energy change 270 ± 3 kJ/mol; barrier 276 ± 3 kJ/mol